Calculated reaction path (electronic energies, gas phase; from a machine-learned potential, ±6 kJ/mol)

c1ccc(OC2CSCS2)cc1 → C=C(Oc1ccccc1)SCS

Start (Å)
C 3.11 -2.33 -1.33
S 2.64 -2.72 0.37
C 1.82 -1.14 0.57
C 0.87 -0.95 -0.60
S 1.71 -1.49 -2.13
O 0.52 0.41 -0.77
C -0.62 0.86 -0.16
C -1.08 2.10 -0.60
C -2.22 2.66 -0.05
C -2.92 1.98 0.95
C -2.46 0.75 1.39
C -1.30 0.19 0.85
H 3.31 -3.26 -1.86
H 3.99 -1.70 -1.34
H 1.29 -1.14 1.52
H 2.55 -0.33 0.57
H -0.03 -1.55 -0.49
H -0.53 2.60 -1.39
H -2.57 3.61 -0.41
H -3.82 2.41 1.37
H -2.99 0.22 2.17
H -0.96 -0.76 1.22

Saddle point (Å), 340 kJ/mol above the start
C 2.73 -2.62 -1.19
S 1.94 -2.91 0.37
C 1.96 0.09 0.41
C 1.27 -0.39 -0.76
S 2.31 -1.03 -2.05
O 0.20 0.36 -1.29
C -0.78 0.75 -0.41
C -1.38 1.98 -0.67
C -2.41 2.43 0.15
C -2.84 1.66 1.22
C -2.24 0.43 1.47
C -1.21 -0.03 0.66
H 2.46 -3.42 -1.88
H 3.81 -2.64 -1.05
H 1.40 0.42 1.27
H 3.03 -0.02 0.49
H 0.90 -1.43 -0.32
H -1.02 2.57 -1.51
H -2.86 3.39 -0.05
H -3.63 2.02 1.86
H -2.57 -0.18 2.30
H -0.76 -1.00 0.85

Product (Å), 73 kJ/mol from the start
C 2.48 -2.53 -1.30
S 1.19 -3.37 -0.35
C 1.90 0.57 -0.18
C 1.19 -0.14 -1.06
S 1.94 -1.13 -2.31
O -0.18 -0.20 -1.14
C -0.88 0.52 -0.18
C -1.25 1.83 -0.45
C -2.01 2.52 0.49
C -2.37 1.91 1.68
C -1.99 0.60 1.94
C -1.23 -0.10 1.00
H 2.96 -3.21 -1.99
H 3.21 -2.19 -0.57
H 1.43 1.14 0.61
H 2.97 0.56 -0.26
H 0.39 -3.63 -1.39
H -0.96 2.28 -1.39
H -2.31 3.54 0.29
H -2.96 2.45 2.41
H -2.28 0.12 2.86
H -0.91 -1.12 1.17

Bond lengths, start to saddle to product (Å; atoms in order): S2–C3 1.79, 3.00, 4.00; C4–H17 1.09, 1.19, 3.60; S2–H17 3.04, 1.93, 1.34